Easiest reactions found, calculated (gas phase, no zero-point energy; reactants and products apart; closed-shell steps only)

C[C@H]1N[C@H]1OO
  C/C=N/C=O.O   Ea = 26.3 ± 2.0 kcal/mol; reaction energy -71.2 ± 0.4 kcal/mol
  CC1C=N1.OO   Ea = 68.9 ± 0.4 kcal/mol; reaction energy 30.0 ± 0.4 kcal/mol

C=C(O)CC(C)(C)N
  CC(=O)CC(C)(C)N   Ea = 61.0 ± 0.6 kcal/mol; reaction energy -7.7 ± 0.6 kcal/mol
  C=C(C)N.C=C(C)O   Ea = 64.5 ± 0.6 kcal/mol; reaction energy 23.4 ± 0.6 kcal/mol
  C=C(C)CC(=C)O.N   Ea = 80.8 ± 0.6 kcal/mol; reaction energy 20.6 ± 0.6 kcal/mol
  C=C=O.CC(C)(C)N   Ea = 94.2 ± 0.6 kcal/mol; reaction energy 20.7 ± 0.6 kcal/mol
  C=C(C)O.CC(C)=N   Ea = 101.2 ± 0.6 kcal/mol; reaction energy 19.6 ± 0.6 kcal/mol
  C=C(O)CC(C)CN   Ea = 125.1 ± 0.6 kcal/mol; reaction energy 8.5 ± 0.6 kcal/mol

C/C(S)=C(/O)S.C=CC(C)(Cl)Br
  CC(=S)[C@](O)(S)CC[C@](C)(Cl)Br   Ea = 27.5 ± 0.8 kcal/mol; reaction energy -28.6 ± 0.8 kcal/mol
  C/C(SCCC(C)(Cl)Br)=C(/O)S   Ea = 34.3 ± 0.8 kcal/mol; reaction energy -27.6 ± 0.8 kcal/mol
  C/C(S)=C(\S)OCCC(C)(Cl)Br   Ea = 51.0 ± 0.8 kcal/mol; reaction energy -15.4 ± 0.8 kcal/mol

COC(SC)SC
  COC=S.CSC   Ea = 69.6 ± 0.6 kcal/mol; reaction energy 8.0 ± 0.5 kcal/mol
  CSC.CSC=O   Ea = 71.5 ± 0.5 kcal/mol; reaction energy -4.4 ± 0.5 kcal/mol
  COC(C)SSC   Ea = 72.0 ± 0.5 kcal/mol; reaction energy -9.3 ± 0.5 kcal/mol
  COC.CSC=S   Ea = 76.8 ± 0.5 kcal/mol; reaction energy 15.3 ± 0.5 kcal/mol

C=C1O[C@]1(C)[C@@H](C)OC
  CO[C@H](C)[C@]1(C)CC1=O   Ea = 28.8 ± 2.0 kcal/mol; reaction energy -4.9 ± 0.4 kcal/mol
  C=C(O)/C(C)=C(/C)OC   Ea = 51.5 ± 0.4 kcal/mol; reaction energy -21.3 ± 0.4 kcal/mol
  C=C(O)C(=C)C(C)OC   Ea = 52.3 ± 0.4 kcal/mol; reaction energy -18.1 ± 0.4 kcal/mol
  C=C(C(C)=O)C(C)OC   Ea = 64.7 ± 0.5 kcal/mol; reaction energy -30.1 ± 0.4 kcal/mol
  C=C(C)C(=O)C(C)OC   Ea = 68.4 ± 0.5 kcal/mol; reaction energy -27.9 ± 0.4 kcal/mol
  C#C[C@](C)(O)[C@@H](C)OC   Ea = 76.4 ± 0.4 kcal/mol; reaction energy 0.0 ± 0.4 kcal/mol

C[C@]1(Cl)[C@]2(F)C[C@]12NO
  C/C(Cl)=C(\F)C[C]NO   Ea = 31.9 ± 0.6 kcal/mol; reaction energy -2.9 ± 0.6 kcal/mol